Calculated reactions, lowest barriers found (gas phase, no zero-point energy; reactants and products apart; closed-shell steps only)

CC1=CNOCP1F
1. C/C(C=N)=P\F.C=O; activation energy 65 ± 2 kJ/mol; reaction energy -36 ± 2 kJ/mol
2. C/C(C=N)=P/F.C=O; activation energy 116 ± 2 kJ/mol; reaction energy -34 ± 2 kJ/mol
3. CC1=CNOC=[PH]1F; activation energy 245 ± 2 kJ/mol; reaction energy +139 ± 2 kJ/mol

---

CO[C@H]1C[C@H]1CP
1. C=C(CP)COC; activation energy 290 ± 2 kJ/mol; reaction energy -32 ± 2 kJ/mol
2. CO/C(C)=C\CP; activation energy 292 ± 2 kJ/mol; reaction energy -49 ± 2 kJ/mol
3. COC1CCCP1; activation energy 329 ± 3 kJ/mol; reaction energy -114 ± 2 kJ/mol

---

CC1=N[C@H](C)C[C@H]1C
1. C=C1N[C@H](C)C[C@H]1C; activation energy 297 ± 2 kJ/mol; reaction energy +32 ± 2 kJ/mol
2. C=CCC(C)C(C)=N; activation energy 300 ± 2 kJ/mol; reaction energy +80 ± 2 kJ/mol
3. C.CC1=C(C)N=CC1; activation energy 328 ± 2 kJ/mol; reaction energy +78 ± 2 kJ/mol
4. C.CC1=CCC(C)=N1; activation energy 335 ± 2 kJ/mol; reaction energy +66 ± 2 kJ/mol
5. C=C=NC(C)CCC; activation energy 432 ± 3 kJ/mol; reaction energy +125 ± 2 kJ/mol

---

CCC(C)C1CC1
1. C/C=C/C(C)CC; activation energy 300 ± 8 kJ/mol; reaction energy -31 ± 1 kJ/mol
2. C=CCC(C)CC; activation energy 301 ± 9 kJ/mol; reaction energy -22 ± 1 kJ/mol
3. C=C(C)C(C)CC; activation energy 308 ± 9 kJ/mol; reaction energy -35 ± 1 kJ/mol
4. CCC1[C@H](C)[C@H]1C; activation energy 343 ± 9 kJ/mol; reaction energy -4 ± 1 kJ/mol
5. CC[C@H]1C[C@@H]1CC; activation energy 493 ± 2 kJ/mol; reaction energy -3 ± 1 kJ/mol

---

FC1=C=CNC=C1
1. C#C/C(F)=C\C=N; activation energy 124 ± 2 kJ/mol; reaction energy +44 ± 2 kJ/mol
2. F[C]c1cc[nH]c1; activation energy 257 ± 2 kJ/mol; reaction energy +55 ± 2 kJ/mol

---

C[C@H](CCl)[C@@H](CO)CCl
1. C=C(C)C(CO)CCl.Cl; activation energy 241 ± 3 kJ/mol; reaction energy +64 ± 3 kJ/mol
2. C=C(CCl)C(C)CCl.O; activation energy 292 ± 3 kJ/mol; reaction energy +41 ± 3 kJ/mol
3. C=O.CC(CCl)CCCl; activation energy 389 ± 3 kJ/mol; reaction energy +71 ± 3 kJ/mol

---

OC[C@]12CC[C@H]1SSC2
1. OC[C@]1(C=S)CC[C@H]1S; activation energy 276 ± 9 kJ/mol; reaction energy +93 ± 3 kJ/mol
2. OCC1(CSS)C=CC1; activation energy 293 ± 9 kJ/mol; reaction energy +106 ± 3 kJ/mol
3. O[C@]12CC[C@H](C1)SSC2; activation energy 346 ± 3 kJ/mol; reaction energy -84 ± 3 kJ/mol
4. OCC1(CS)CCC1=S; activation energy 380 ± 9 kJ/mol; reaction energy +75 ± 3 kJ/mol
5. O[C@]12CCC[C@H]1SSC2; activation energy 389 ± 3 kJ/mol; reaction energy -90 ± 3 kJ/mol
6. C1C[C@H]2SSC[C@@H]12.C=O; activation energy 391 ± 3 kJ/mol; reaction energy +102 ± 3 kJ/mol
7. CCC1SSC=C1CO; activation energy 403 ± 3 kJ/mol; reaction energy -1 ± 3 kJ/mol

---

C[Si@H]1C[C@H](C[SiH3])[C@@]1(C)P
1. C[SiH2]CC(C[SiH3])C(C)=P; activation energy 270 ± 9 kJ/mol; reaction energy +22 ± 3 kJ/mol
2. CC(=P)[SiH](C)CCC[SiH3]; activation energy 319 ± 3 kJ/mol; reaction energy -11 ± 3 kJ/mol
3. C.C[Si@H]1C[C@H](C[SiH3])C1=P; activation energy 355 ± 9 kJ/mol; reaction energy +76 ± 3 kJ/mol

---

CC(N)CCP.O=C(F)C1=NN(S)S1
1. CC(CCP)NC(=O)C1=NN(S)S1.F; activation energy 53 ± 4 kJ/mol; reaction energy -75 ± 4 kJ/mol
2. CC(CCP)[NH2+]/C(=N\N([S-])S)C(=O)F; activation energy 194 ± 9 kJ/mol; reaction energy -50 ± 4 kJ/mol

---

N#COC(=O)CC=C=O
1. O=C=CCC(=O)N=C=O; activation energy 137 ± 3 kJ/mol; reaction energy -99 ± 3 kJ/mol
2. N=C=O.O=C=CC=C=O; activation energy 159 ± 3 kJ/mol; reaction energy +31 ± 3 kJ/mol
3. N#CC1CC(=O)OC1=O; activation energy 172 ± 3 kJ/mol; reaction energy -185 ± 3 kJ/mol
4. N#COC1C=CC(=O)O1; activation energy 216 ± 3 kJ/mol; reaction energy -39 ± 3 kJ/mol
5. N#COC1=CCC(=O)O1; activation energy 244 ± 3 kJ/mol; reaction energy -7 ± 3 kJ/mol

---

O=C1[C@H](O)[C@]1(O)Br
1. O=C/C(O)=C(\O)Br; activation energy 22 ± 2 kJ/mol; reaction energy -162 ± 2 kJ/mol
2. O=C(Br)/C(O)=C\O; activation energy 47 ± 2 kJ/mol; reaction energy -195 ± 2 kJ/mol

---

C/C(=C/Br)ON.FC(S)Br
1. C[C@](CBr)(ON)S[C@H](F)Br; activation energy 100 ± 3 kJ/mol; reaction energy -111 ± 3 kJ/mol
2. C[C@H](ON)[C@@H](Br)S[C@@H](F)Br; activation energy 209 ± 9 kJ/mol; reaction energy -100 ± 3 kJ/mol